Easiest reactions found, calculated (gas phase, no zero-point energy; relative to separate molecules; closed-shell steps only; from a machine-learned potential, ±0.8 kcal/mol)

From C/C=C\C=N\O.C=C(C)N1NO1

| product | reaction energy (kcal/mol) | barrier (kcal/mol) |
|---|---|---|
| C/C=C\[C@H](C[C@H](C)N1NO1)N=O | -6.5 | 43.1 |